Loss of fluoromethane, calculated (gas phase, no zero-point energy; products apart; closed-shell steps only; from a machine-learned potential, ±2 kJ/mol)

(reaction energy; kJ/mol)
C/C(=N/O)C(N)CF>>C/C(=C/N)N=O.CF  +120
CC(SCN)C(=O)CF>>CC1SCNC1=O.CF  -30
FCC1(CCl)CCC1>>CF.ClCC1=CCC1  +127
CCC(CF)(CCl)C(C)C>>CC/C(=C/Cl)C(C)C.CF  +91
CP(C)C(C)(F)CN>>C/P=C(\C)CN.CF  +135